Hydrogen shift, calculated (electronic energies, gas phase; closed-shell steps only; ±0.6 kcal/mol)

(barrier; kcal/mol)
CCC1=C(N)C(=O)NC1>>CCC1CN=C([O-])C1=[NH2+]  87
C=C1CNC=C(C)N1CF>>C=C1[CH-][NH+]=CC(C)N1CF  52
CC1[SiH2]CCC(=S)N1C>>CC1[SiH-]CCC(=S)[NH+]1C  73
NC1=[N+]=CC[BH-]1Cl>>NC1=NCCB1Cl  39
CC(N)(Br)N1CCC=CC1=S>>CC(N)(Br)[NH+]1CC=CC=C1[S-]  62
CN1OPCOC1=O>>C[NH+]1O[P-]COC1=O  47
NN1BCCC=C1CF>>N[N+]1=C(CF)C=CC[BH2-]1  48
CC(N=O)B1C[SiH2]CO1>>CC(N=O)[BH-]1C[SiH2]C=[O+]1  65
FC1=NNCO1>>FC1[N-][NH+]=CO1  62
CC1(C)NN=CC[SiH2]1>>CC1(C)[NH2+]N=CC[SiH-]1  59